Calculated reactions, lowest barriers found (gas phase, electronic energies; relative to the pair in contact; products in contact)

# C=C=CC(F)F.[Cl-]
- [CH2-]/C(Cl)=C\C(F)F: Ea = 18 ± 1 kcal/mol   reaction energy 15 ± 1 kcal/mol
- [CH2-]/C(Cl)=C/C(F)F: Ea = 19 ± 1 kcal/mol   reaction energy 16 ± 1 kcal/mol
- FC(F)/C=[C-]/CCl: Ea = 35 ± 1 kcal/mol   reaction energy 33 ± 1 kcal/mol
- C=C=CC(F)Cl.[F-]: Ea = 75 ± 1 kcal/mol   reaction energy 30 ± 1 kcal/mol

# C=C=CCOC.[Cl-]
- [CH2-]/C(Cl)=C\COC: Ea = 24 ± 1 kcal/mol   reaction energy 22 ± 1 kcal/mol
- [CH2-]/C(Cl)=C/COC: Ea = 28 ± 1 kcal/mol   reaction energy 24 ± 1 kcal/mol
- CO.[CH2-]C#CCCl: Ea = 78 ± 1 kcal/mol   reaction energy 37 ± 1 kcal/mol

# C=C=CCCl.CC(=O)[O-]
- C#CC=C.CC(=O)O.[Cl-]: Ea = 14 ± 1 kcal/mol   reaction energy -5 ± 1 kcal/mol
- C=CC(=C)OC(C)=O.[Cl-]: Ea = 17 ± 1 kcal/mol   reaction energy -30 ± 1 kcal/mol

# C=C=CS(C)(=O)=O.O=N[O-]
- C=C(C=S(C)(=O)[O-])ON=O: Ea = 10 ± 1 kcal/mol   reaction energy -5 ± 1 kcal/mol
- C=C=C=S(C)(=O)[O-].O=NO: Ea = 10 ± 1 kcal/mol   reaction energy 8 ± 1 kcal/mol
- C#CCON=O.CS(=O)[O-]: Ea = 35 ± 1 kcal/mol   reaction energy 16 ± 1 kcal/mol
- C=C=CON=O.CS(=O)[O-]: Ea = 47 ± 1 kcal/mol   reaction energy 18 ± 1 kcal/mol
- C#CC=S(C)(=O)[O-].O=NO: Ea = 55 ± 1 kcal/mol   reaction energy 11 ± 1 kcal/mol
- C=C=CS(=C)(=O)[O-].O=NO: Ea = 65 ± 1 kcal/mol   reaction energy 22 ± 1 kcal/mol

# C=C=CC1CCC1.C[S-]
- [CH2-]/C(=C\C1CCC1)SC: Ea = 11 ± 1 kcal/mol   reaction energy -3 ± 1 kcal/mol
- C=[C-]C(SC)C1CCC1: Ea = 18 ± 1 kcal/mol   reaction energy 16 ± 1 kcal/mol
- C=C=CC1CCCS1.[CH3-]: Ea = 69 ± 2 kcal/mol   reaction energy 38 ± 1 kcal/mol

# C=C=CCl.[Cl-]
- C#CCCl.[Cl-]: Ea = 23 ± 1 kcal/mol   reaction energy -1 ± 1 kcal/mol
- [CH2-]/C(Cl)=C\Cl: Ea = 23 ± 1 kcal/mol   reaction energy 19 ± 1 kcal/mol